Loss of acetic acid, calculated barrier and reaction energy (gas phase, no zero-point energy; products apart; machine-learned potential, ±0.7 kcal/mol)

(barrier, reaction energy; kcal/mol)
C=C(O)OC1(O)CCC[SiH2]1 → CC(=O)O.O=C1CCC[SiH2]1: 25, -16
C=C(O)OC1(O)CCC[SiH2]1 → CC(=O)O.OC1=CCC[SiH2]1: 32, -12
CC(=O)O[C@@H](O)C[C@H](C)N → CC(=O)O.CC(N)CC=O: 22, 13
CC(=O)O[C@@H](O)C[C@H](C)N → CC(=O)O.CC(N)/C=C\O: 48, 17